[4+2] cycloaddition: 6 computed examples (gas phase, no zero-point energy; relative to separate molecules; ±0.9 kcal/mol)

reaction energy in kcal/mol
O=C(Cl)c1nnco1.O=C=C1C=CC1 → O=C1O[C@](Cl)(c2nnco2)[C@H]2C=C1C2: 3.1
C=C1CC=C1O.CC(=S)/C=N/Cl → C[C@]1(/C=N/Cl)CC2=C(O)[C@H](C2)S1: -1.1
O=C(Cl)c1nnco1.O=C=C1C=CC1 → O=C1O[C@](Cl)(c2nnco2)[C@@H]2C=C1C2: 3.8
C#CC#CSC.C=CCON=S → CSC1=C=C=CC(CON=S)C1: -10.1
C#C/C(C)=C/Cl.NCCC=S → CC1=C=C[C@H](CCN)S[C@@H]1Cl: -19.6
C#CC#CSC.C=CCON=S → C=CCON1C=C=C=C(SC)S1: -4.9